Computed reactions, easiest found (gas phase, electronic energies; reactants and products apart; ±0.7 kcal/mol)

reaction, barrier, reaction energy (kcal/mol)
C=CN(C)C.CC#CCC(=O)Cl -> C=C=C(CC(=O)Cl)C(C)N(C)C | 36.3 | -21.2
FCC1=CCC1.[CH2-][S+](C)C -> [CH2-][S+](C)CC1(CF)CCC1 | 31.1 | -27.6
C#CCC(=O)Cl.CBC -> CB(C)/C=C/CC(=O)Cl | 5.7 | -51.3
C#CCC(=O)Cl.CBC -> C#CCC=O.CB(C)Cl | 11.2 | -29.3